Calculated reaction energies (electronic energies, gas phase; products apart, ions in contact; closed-shell steps only; ±0.02 eV)

Reactant: CN[Si@H](C)[C@@H](C)OC
Product: CC[Si](C)(NC)OC
Reaction energy: -2.04 eV

Reactant: CN[Si@H](C)[C@@H](C)OC
Product: CN[SiH](OC)C(C)C
Reaction energy: -1.49 eV

Reactant: CN[Si@H](C)[C@@H](C)OC
Product: C=C[SiH](C)NC.CO
Reaction energy: 0.58 eV

Reactant: CN[Si@H](C)[C@@H](C)OC
Product: C/N=[SiH]/C.CCOC
Reaction energy: 1.99 eV

Reactant: CN[Si@H](C)[C@@H](C)OC
Product: C=N.COC(C)[SiH2]C
Reaction energy: 1.84 eV

Reactant: CN[Si@H](C)[C@@H](C)OC
Product: C=[SiH]NC.CCOC
Reaction energy: 2.01 eV

---

Reactant: CCOCC(=O)C(C)C
Product: C=C(O)C(C)C.CC=O
Reaction energy: 0.53 eV

Reactant: CCOCC(=O)C(C)C
Product: CCO/C=C(/O)C(C)C
Reaction energy: 0.49 eV

Reactant: CCOCC(=O)C(C)C
Product: C=C.CC(C)C(=O)CO
Reaction energy: 0.66 eV

Reactant: CCOCC(=O)C(C)C
Product: CCOCC(O)=C(C)C
Reaction energy: 0.39 eV

---

Reactant: CC(=O)C(C=[N+](C)C)CCl
Product: C=C(C=[N+](C)C)C(C)=O.Cl
Reaction energy: 0.45 eV

Reactant: CC(=O)C(C=[N+](C)C)CCl
Product: C/N=C\C(CCl)/C(C)=[O+]\C
Reaction energy: 1.75 eV

Reactant: CC(=O)C(C=[N+](C)C)CCl
Product: C.C/N=C/C=C/Cl.CC#[O+]
Reaction energy: 2.55 eV

---

Reactant: O=C/N=C\CCl
Product: O/C=N\C=C\Cl
Reaction energy: 0.16 eV

Reactant: O=C/N=C\CCl
Product: O/C=N\C=C/Cl
Reaction energy: 0.09 eV

Reactant: O=C/N=C\CCl
Product: O=C=N/C=C/Cl.[H][H]
Reaction energy: 0.75 eV

Reactant: O=C/N=C\CCl
Product: C=CN=C=O.Cl
Reaction energy: -0.14 eV

---

Reactant: NC#CC(O)=C=O
Product: NC=C=C=O.[C-]#[O+]
Reaction energy: -1.34 eV

Reactant: NC#CC(O)=C=O
Product: N=C=C=C(O)[C]O
Reaction energy: 1.66 eV

Reactant: NC#CC(O)=C=O
Product: N=C=C=C(O)C=O
Reaction energy: -0.69 eV

Reactant: NC#CC(O)=C=O
Product: NC1=CC(=O)C1=O
Reaction energy: -2.09 eV

Reactant: NC#CC(O)=C=O
Product: N=CC1=C(O)C1=O
Reaction energy: -0.39 eV

Reactant: NC#CC(O)=C=O
Product: NC(O)=C=C=C=O
Reaction energy: -0.08 eV

---

Reactant: CO[C@H]1S[C@]1(C)/C(Cl)=N/F
Product: CO/C(S)=C(C)/C(Cl)=N/F
Reaction energy: 0.12 eV

Reactant: CO[C@H]1S[C@]1(C)/C(Cl)=N/F
Product: C=C(/C(Cl)=N/F)C(S)OC
Reaction energy: 0.21 eV

Reactant: CO[C@H]1S[C@]1(C)/C(Cl)=N/F
Product: COC(=S)/C(C)=C(/Cl)NF
Reaction energy: -0.10 eV

Reactant: CO[C@H]1S[C@]1(C)/C(Cl)=N/F
Product: COC(C(C)=S)/C(Cl)=N/F
Reaction energy: 0.18 eV

Reactant: CO[C@H]1S[C@]1(C)/C(Cl)=N/F
Product: CO[C@H]1S[C@]1(C)/N=C(/F)Cl
Reaction energy: -1.68 eV